Loss of water, calculated barrier and reaction energy (gas phase, electronic energies; products apart; closed-shell steps only; from a machine-learned potential)

barrier, reaction energy in kJ/mol
CP(C)N/C=C/O → C#CNP(C)C.O: 316 ± 2, +105 ± 2
C=C[C@@](C)(CF)[C@@H](N)O → C=CC(C)(C=N)CF.O: 235 ± 3, +58 ± 3
C#COC(=S)C(=O)C(C)(N)O → C#COC(=S)C(=O)C(C)=N.O: 247 ± 3, +62 ± 3
N=C1O[C@@H](CO)[C@@H]1N → C=C1OC(=N)C1N.O: 339 ± 2, +61 ± 2
C[C@@H]([Si@H](C)[C@H](O)PCl)[Si@@H](C)F → C[C@@H]([Si@H](C)/C=P/Cl)[Si@@H](C)F.O: 211 ± 3, +4 ± 3
OC1(O)CCO1 → O.O=C1CCO1: 171 ± 1, -9 ± 1